Calculated relative energies of isomers, kJ/mol (gas phase, electronic energies; best shapes found; ±2 kJ/mol)

N/C=C1/CCOCS1 < N=CC1CCOCS1 < N=CC1(S)CCOC1 < C=C/C(=C/N)SCO < NC=C=CCOCS
0, 13, 25, 38, 154